Computed reactions and their energies (gas phase, no zero-point energy; reactants and products apart; closed-shell steps only; ±0.03 eV)

reactant: C[C@@H](N)C(=[CH2:1])[C:2](=S)[C@@H:3](N)[OH:4]
product: CC(N)C([CH3:1])=[C:2]=S.N[CH:3]=[O:4]
bonds: broken C2–C3, O4–H5; formed C1–H5
reaction energy: +0.20 eV

reactant: C=C(C(=S)[C@@H:1]([NH2:2])[OH:3])[C@@H](C)N
product: C=C(C(=S)[CH:1]=[NH:2])C(C)N.[OH2:3]
bonds: broken C1–O3, N2–H4; formed O3–H4
reaction energy: +0.64 eV

reactant: C[C@@H](N)C(=[CH2:1])[C:2](=S)[C@H:3](O)[NH2:4]
product: CC(N)C([CH3:1])=[C:2]=S.O[CH:3]=[NH:4]
bonds: broken C2–C3, N4–H5; formed C1–H5
reaction energy: +0.66 eV

---

reactant: C/[C:1](F)=[CH:2]\SS.NC([NH2:3])=[C:4]=C=O
product: C[C:1](F)([CH2:2]SS)[C:4](=C=O)C(N)=[NH:3]
bonds: broken N3–H5; formed C1–C4, C2–H5
reaction energy: -1.36 eV

---

reactant: O=[C:4]=C1C[CH:3]1[N:2]=[NH:1]
product: O=[CH:4]C1=[CH:3]C1.[N:1]#[N:2]
bonds: broken N1–H5, N2–C3; formed C4–H5
reaction energy: -1.52 eV

reactant: O=C=[C:3]1C[CH:2]1N=[NH:1]
product: O=C=[C:3]1C[CH:2]=N[NH:1]1
bonds: broken C2–C3; formed N1–C3
reaction energy: -1.11 eV

reactant: O=C=[C:5]1[CH:3]([N:2]=[NH:1])[CH2:4]1
product: O=C=[CH:5][CH:3]=[CH2:4].[N:1]#[N:2]
bonds: broken N1–H6, N2–C3, C4–C5; formed C5–H6
reaction energy: -3.05 eV

reactant: O=[C:4]=C1[CH:2](N=[NH:1])[CH2:3]1
product: O=[C:4]1C(=[CH2:3])[CH:2]=N[NH:1]1
bonds: broken C2–C3; formed N1–C4
reaction energy: -2.51 eV

reactant: O=[C:4]=C1C([N:2]=[NH:1])[CH2:3]1
product: O=[C:4]1C2=[CH:3]C2[NH:2][NH:1]1
bonds: broken C3–H5; formed N1–C4, N2–H5
reaction energy: +0.44 eV

---

reactant: C[C@H](O[C@H:1]([OH:2])[SH:3])C(=O)O
product: CC(O[CH:1]=[S:3])C(=O)O.[OH2:2]
bonds: broken C1–O2, S3–H4; formed O2–H4
reaction energy: +0.20 eV

reactant: C[C@@H](O[C@@H:1]([OH:2])[SH:3])C(=O)O
product: CC(O[CH:1]=[O:2])C(=O)O.[SH2:3]
bonds: broken C1–S3, O2–H4; formed S3–H4
reaction energy: -0.16 eV

reactant: C[C@@H](C(=O)O)[O:1][C@H:2](O)[SH:3]
product: CC(C(=O)O)[OH:1].O[CH:2]=[S:3]
bonds: broken O1–C2, S3–H4; formed O1–H4
reaction energy: +0.21 eV

reactant: C[C@@H](O[C@@H](O)[SH:1])[C:2](O)=[O:3]
product: C[C@H]1O[C@@H](O)[S:1][C:2]1(O)[OH:3]
bonds: broken S1–H4; formed S1–C2, O3–H4
reaction energy: +0.28 eV

reactant: C[C@@H](C(=O)O)[O:1][C@@H:2](S)[OH:3]
product: CC(C(=O)O)[OH:1].S[CH:2]=[O:3]
bonds: broken O1–C2, O3–H4; formed O1–H4
reaction energy: +0.17 eV

---

reactant: CC(S)/C(=[N:1]\C)[CH2:2]C(=N)P
product: CC(S)/C([NH:1]C)=[CH:2]/C(=N)P
bonds: broken C2–H3; formed N1–H3
reaction energy: -0.29 eV

reactant: C[CH:2](/C(CC(=N)P)=N\[CH3:1])[SH:3]
product: C/[CH:2]=C(/CC(=N)P)N=[CH2:1].[SH2:3]
bonds: broken C1–H4, C2–S3; formed S3–H4
reaction energy: +0.78 eV

reactant: CC(S)/[C:2](CC(=N)[PH2:3])=[N:1]\C
product: C[C@@H](S)[C@H:2]1CC(=N)[PH:3][N:1]1C
bonds: broken P3–H4; formed N1–P3, C2–H4
reaction energy: -0.79 eV

reactant: C/N=C(/C[C:1](P)=[NH:2])C(C)[SH:3]
product: C/N=C1/C[C@@H:1](P)[NH:2][S:3][C@@H]1C
bonds: broken S3–H4; formed C1–H4, N2–S3
reaction energy: -0.13 eV

reactant: N=C(P)C/C(=N/[CH3:1])[CH:2](S)[CH3:3]
product: N=C(P)C/C(N=[CH2:1])=[CH:2]/S.[CH4:3]
bonds: broken C1–H4, C2–C3; formed C3–H4
reaction energy: +0.87 eV

---

reactant: C[C:2](=C=[CH2:1])[N:3](C)C=[O:4]
product: C[C:2]#C[CH2:1][O:4]/C=[N:3]/C
bonds: broken C2–N3; formed C1–O4
reaction energy: +0.80 eV

reactant: C[C:2](=C=[CH2:1])[N:3](C)[CH:4]=O
product: C[C:2]#C[CH3:1].C[N:3]=[C:4]=O
bonds: broken C2–N3, C4–H5; formed C1–H5
reaction energy: +0.32 eV

reactant: C=[C:1]=C(N(C)[CH:3]=[O:4])[CH3:2]
product: C=[C:1]1C(=[CH2:2])N(C)[CH:3]1[OH:4]
bonds: broken C2–H5; formed C1–C3, O4–H5
reaction energy: +0.44 eV

reactant: C=[C:1]=C(C)[N:2](C=O)[CH3:3]
product: C=[C:1](/C(C)=[N:2]/C=O)[CH3:3]
bonds: broken N2–C3; formed C1–C3
reaction energy: -0.74 eV

reactant: C=C=C(C)[N:1]([CH3:2])[CH:3]=O
product: C=C=C(C)[N:1]=[CH2:2].O=[CH2:3]
bonds: broken N1–C3, C2–H4; formed C3–H4
reaction energy: +1.82 eV

---

reactant: C[C@H](Cl)[C@H:2](C#[CH:1])[NH:3][CH3:4]
product: CC(Cl)[CH:2]=C=[CH2:1].[NH:3]=[CH2:4]
bonds: broken C2–N3, C4–H5; formed C1–H5
reaction energy: +0.67 eV

reactant: C#C[C@H](NC)[C@H:1]([CH3:2])[Cl:3]
product: C#CC(NC)[CH:1]=[CH2:2].[ClH:3]
bonds: broken C1–Cl3, C2–H4; formed Cl3–H4
reaction energy: +1.00 eV

reactant: CN[C@@H:2](C#[CH:1])[C@@H:3](Cl)[CH3:4]
product: CN[CH:2]=C=[CH2:1].Cl[CH:3]=[CH2:4]
bonds: broken C2–C3, C4–H5; formed C1–H5
reaction energy: +1.11 eV

reactant: C[C@H](Cl)[C@H]([C:2]#[CH:1])[NH:3]C
product: C[C@H](Cl)[C@@H]1[C:2](=[CH2:1])[N:3]1C
bonds: broken N3–H4; formed C1–H4, C2–N3
reaction energy: +0.08 eV

---

reactant: C[C:1](NO)(C(O)=[O:4])[CH2:2][NH:3]N
product: C[C:1](NO)=C(O)[OH:4].N[N:3]=[CH2:2]
bonds: broken C1–C2, N3–H5; formed O4–H5
reaction energy: +1.88 eV

reactant: CC(CNN)([NH:1]O)[C:2](O)=[O:3]
product: CC1(CNN)[N:1](O)[C:2]1(O)[OH:3]
bonds: broken N1–H4; formed N1–C2, O3–H4
reaction energy: +1.46 eV

reactant: CC(NO)(C(=O)O)[CH2:1][NH:2]N
product: CC(NO)(C(=O)O)[CH-:1][NH2+:2]N
bonds: broken C1–H3; formed N2–H3
reaction energy: +2.12 eV

reactant: NNC[C:2](C(=O)O)([CH3:1])[NH:3][OH:4]
product: NNC[C:2](C(=O)O)([NH:3][CH3:1])[OH:4]
bonds: broken C1–C2, N3–O4; formed C1–N3, C2–O4
reaction energy: -1.09 eV